Easiest computed reactions found for O=C=CF, by partner (gas phase, no zero-point energy; reactants and products apart; ±0.5 kcal/mol)

- pyrrole → F/C=C1/O[C@@H]2C=C[C@H]1N2 (barrier 9.0 kcal/mol, reaction energy -1.7 kcal/mol)
- boron trifluoride → O=C(F)C(F)B(F)F (barrier 10.0 kcal/mol, reaction energy -6.0 kcal/mol)
- hydrogen bromide → O=C(Br)CF (barrier 13.6 kcal/mol, reaction energy -41.5 kcal/mol)
- silane → O=CC(F)[SiH3] (barrier 18.2 kcal/mol, reaction energy -40.2 kcal/mol)
- trimethylphosphine → C[PH](C)(C)OC#CF (barrier 34.8 kcal/mol, reaction energy 32.9 kcal/mol)
- hydrazine → NN.OC#CF (barrier 37.2 kcal/mol, reaction energy 35.4 kcal/mol)